Loss of formaldehyde, calculated barrier (electronic energies, gas phase; closed-shell steps only; machine-learned potential)

(barrier; kcal/mol)
C=CC#COCO>>C=CC=C=O.C=O  23.5 ± 0.3
COCC(=N)CCl>>C=C(N)CCl.C=O  54.5 ± 0.5
C=CC#COCO>>C=CC#CO.C=O  49.5 ± 0.3
CSC1=COCS1>>C=O.CSC=C=S  68.9 ± 0.5
CO[C@]1([C@H](C)O)C=NCCC1>>C=O.CC(O)C1=CNCCC1  58.1 ± 0.8
C/C(Cl)=N/C(OCO)=C(/C)N>>C/C(Cl)=N/C(=O)C(C)N.C=O  34.9 ± 0.8
C=C(O)C(=S)COC>>C=C(O)C(=C)S.C=O  47.5 ± 0.6
CNC(=C=NCO)OC>>C=O.CNC(=C=N)OC  50.3 ± 0.6
COCOC(C)(C)CCO>>C=O.COCOC(C)(C)C  97.0 ± 0.4
C=C=C(OC)N(C)C(C)F>>C=O.CC#CN(C)C(C)F  53.0 ± 0.7
C=C/C(OCOC)=[O+]/C>>C=C(C)/C(O)=[O+]/C.C=O  83.0 ± 0.4
C=C([C@H](C)OCO)[Si@@H](C)BC>>C=C([C@H](C)O)[Si@@H](C)BC.C=O  47.4 ± 0.8